Calculated start, saddle point and product (gas phase, electronic energies; ±0.6 kcal/mol)

CC1=NCCC=C1O → CC1=C(O)CCC=N1 ([1,5] hydrogen shift)

Start (Å)
C 1.55 1.60 0.61
C 0.70 0.46 0.13
N 1.25 -0.68 -0.05
C 0.38 -1.74 -0.58
C -1.02 -1.72 -0.02
C -1.59 -0.33 -0.14
C -0.74 0.70 -0.09
O -1.20 1.99 -0.17
H 1.63 2.38 -0.15
H 1.13 2.06 1.51
H 2.54 1.23 0.83
H 0.34 -1.60 -1.66
H 0.87 -2.69 -0.38
H -1.02 -2.03 1.04
H -1.64 -2.44 -0.55
H -2.65 -0.16 -0.21
H -0.46 2.59 -0.13

Saddle point (Å), 45.2 kcal/mol above the start
C 1.61 1.53 0.69
C 0.69 0.42 0.26
N 1.22 -0.74 -0.12
C 0.36 -1.73 -0.49
C -1.00 -1.75 0.15
C -1.43 -0.44 -0.47
C -0.66 0.65 -0.05
O -1.18 1.91 -0.18
H 1.71 2.28 -0.10
H 1.25 2.02 1.59
H 2.59 1.11 0.88
H -0.45 -0.97 -1.44
H 0.83 -2.64 -0.84
H -0.99 -1.76 1.25
H -1.60 -2.58 -0.22
H -2.44 -0.26 -0.81
H -0.46 2.55 -0.13

Product (Å), -0.5 kcal/mol from the start
C 1.69 1.52 0.58
C 0.75 0.43 0.15
N 1.32 -0.85 -0.07
C 0.54 -1.85 -0.18
C -0.95 -1.76 -0.04
C -1.45 -0.43 -0.61
C -0.55 0.66 -0.13
O -1.13 1.89 -0.09
H 1.84 2.26 -0.21
H 1.34 2.03 1.47
H 2.66 1.08 0.80
H -1.44 -0.45 -1.70
H 1.00 -2.82 -0.35
H -1.19 -1.81 1.03
H -1.44 -2.60 -0.52
H -2.47 -0.22 -0.29
H -0.47 2.54 0.15

Changing bonds at start, saddle and product (Å; atoms numbered as listed): C4–H12 1.10, 1.47, 2.87; C6–H12 2.77, 1.48, 1.10